Computed reactions, easiest found (gas phase, no zero-point energy; reactants and products apart; closed-shell steps only)

{"reactant": "CSc1cccc(S(C)(=O)=O)c1", "reactions_kcal_mol": [{"product": "C=S(=O)(O)c1cccc(SC)c1", "barrier": 63.5, "reaction_energy": 48.1, "error": 0.8, "type": "[1,3] hydrogen shift"}]}


{"reactant": "FC(F)c1cccc(S)c1", "reactions_kcal_mol": [{"product": "FC(F)C1=CC=CC(=S)C1", "barrier": 65.7, "reaction_energy": 23.2, "error": 0.7, "type": "[1,3] hydrogen shift"}, {"product": "FC(F)C1=CC(=S)CC=C1", "barrier": 66.0, "reaction_energy": 23.5, "error": 0.7, "type": "hydrogen shift"}]}


{"reactant": "C=C(O)C1(O)CCOC1", "reactions_kcal_mol": [{"product": "CC(=O)C1(O)CCOC1", "barrier": 57.1, "reaction_energy": -14.8, "error": 0.4, "type": "[1,3] hydrogen shift"}, {"product": "C[C@@]1(O)O[C@@]12CCOC2", "barrier": 60.5, "reaction_energy": 5.2, "error": 0.4}, {"product": "C=C(O)C1=CCOC1.O", "barrier": 67.6, "reaction_energy": 11.6, "error": 0.4, "type": "loss of water"}, {"product": "C=C(O)C(=O)COCC", "barrier": 79.4, "reaction_energy": 0.9, "error": 0.4}, {"product": "C=CC(O)(CO)C(=C)O", "barrier": 81.8, "reaction_energy": 7.8, "error": 0.4}]}


{"reactant": "C#N.CC(=O)Nc1ccccc1", "reactions_kcal_mol": [{"product": "CC(=O)/N=C1\\C=CC=CC1C=N", "barrier": 43.0, "reaction_energy": 25.7, "error": 0.8, "type": "addition"}, {"product": "CC(=O)N[C@]12C=C[C@H](C=C1)N=C2", "barrier": 45.9, "reaction_energy": 25.9, "error": 0.9, "type": "[4+2] cycloaddition"}, {"product": "CC(=O)NC1=C[C@@H]2C=C[C@H]1N=C2", "barrier": 46.1, "reaction_energy": 24.2, "error": 0.9, "type": "[4+2] cycloaddition"}]}


{"reactant": "C=NC(C)CNNC", "reactions_kcal_mol": [{"product": "C=N.C=NC(C)CN", "barrier": 71.0, "reaction_energy": -5.8, "error": 0.6}, {"product": "C=NC(C)C=N.CN", "barrier": 73.2, "reaction_energy": -7.3, "error": 0.6, "type": "loss of methylamine"}, {"product": "CNN1CNC(C)C1", "barrier": 83.9, "reaction_energy": -10.6, "error": 0.6}]}


{"reactant": "B.c1ccc(-c2ccncc2)cc1", "reactions_kcal_mol": [{"product": "B[C@@H]1C=CC=C[C@H]1c1ccncc1", "barrier": 14.9, "reaction_energy": 2.4, "error": 1.0, "type": "addition"}, {"product": "B[C@H]1C=C[C@H](c2ccncc2)C=C1", "barrier": 38.9, "reaction_energy": 3.8, "error": 1.0, "type": "addition"}, {"product": "BC1(c2ccccc2)C=CNC=C1", "barrier": 56.0, "reaction_energy": 0.4, "error": 1.0, "type": "addition"}]}